Substituent effects on [R]CN=C=O with methanethiol (addition), calculated (gas phase, no zero-point energy; relative to separate molecules; closed-shell steps only; lowest routes found; ±0.6 kcal/mol)

R = acetyl: CC(=O)CN=C=O.CS → CC(=O)CNC(=O)CS

barrier, kcal/mol
CCN=C=O.CS → CCNC(=O)CS: 67.7
CS.O=C=NCCl → O=C(CS)NCCl: 68.8
CC(C)CN=C=O.CS → CC(C)CNC(=O)CS: 70.0
CS.O=C=NCC1CO1 → O=C(CS)NCC1CO1: 68.5
CC(=O)CN=C=O.CS → CC(=O)CNC(=O)CS: 72.4